[1,5] hydrogen shift, calculated barrier and reaction energy (electronic energies, gas phase; closed-shell steps only; ±0.6 kcal/mol)

barrier, reaction energy in kcal/mol
C=N/C=N\[SiH2]F | C/N=C\N=[SiH]/F | 23 | 16
C=CN(CS)C(C)N | C/C=[N+](\C[S-])C(C)N | 24 | 16
CC(=O)/[O+]=C(C)\C=C/CCl | CC(=[OH+])OC(C)=C=CCCl | 29 | 17
COC(=N)N=C=N | CO/C(N)=N/C#N | 30 | -16
CC=C=C/C(O)=C\C | C=C/C(O)=C\C=C/C | 32 | -13
CCC=C=CC(=S)CC | CCC#C/C=C(\S)CC | 33 | 1
C#CC(=C)NC(S)CC | C#C/C(C)=[NH+]\C([S-])CC | 34 | 17
C=C/C=C(/CN)C(C)C(C)=N | C/C=C\C(CN)=C(\C)C(C)=N | 42 | 2
C=C(C)/N=C(\C)CCO | C=C(CCO)N=C(C)C | 46 | 0
NC(Cl)(OC=O)C(=O)C#CP | NC(Cl)(OC=O)C(O)=C=C=P | 49 | 10
CC#C/C(=C\C)CCO | C=CC(=C=CC)CCO | 52 | 4
C=C/C(C)=C(\O)C=O | C/C=C(\C)C(=O)C=O | 69 | 0
C=C(C)/N=C1\C=NN1 | C=C(C)NC1=CN=N1 | 72 | 18
C/N=C(C)/C=N/C(C)S | C=N/C(C)=C/NC(C)S | 87 | 6
[SiH3]/C(Cl)=C1\C=CC1 | [SiH3]C(Cl)C1=CC=C1 | 91 | 39